Calculated relative energies of isomers, kJ/mol (electronic energies, gas phase; best shapes found; from a machine-learned potential, ±3 kJ/mol)

| isomer | energy |
|---|---|
| CCC(CC)C(=O)Br | 0 |
| CCC(C=O)CCBr | 48 |
| CCC(CC)=C(O)Br | 80 |

| isomer | energy |
|---|---|
| C=C[C@]1(F)OC(=N)C[C@H]1NO | 0 |
| F[C@]12CCON[C@@H]1CC=NO2 | 142 |
| ON[C@@H]1C=CN2CC[C@]1(F)O2 | 160 |
| C=C[C@]1(F)ON=CC[C@H]1NO | 169 |
| O=N[C@@H]1CC=C(F)[C@H](NO)C1 | 202 |
| C=C=C(F)C(C/C=N\O)NO | 296 |